Lowest calculated barriers found (electronic energies, gas phase; reactants and products apart; closed-shell steps only)

C1CN2CCC12.O=C=C1C=NO1

| product | barrier (kJ/mol) | reaction energy (kJ/mol) | kind |
|---|---|---|---|
| O=C(C1=CNO1)[C@H]1CN2CC[C@@H]12 | 265 ± 4 | -138 ± 4 | addition |

* * *

C=C(C)/C(Cl)=N/C1CN1

| product | barrier (kJ/mol) | reaction energy (kJ/mol) | kind |
|---|---|---|---|
| C=[NH+][CH-]/N=C(\Cl)C(=C)C | 193 ± 9 | 43 ± 3 | ring opening |
| C=C(C)/C(Cl)=N/C=N/C | 280 ± 3 | -50 ± 3 |  |

* * *

OC#CCPO.SC1=NOCC1

| product | barrier (kJ/mol) | reaction energy (kJ/mol) | kind |
|---|---|---|---|
| O=C=CCPO.OCCC1=NS1 | 56 ± 4 | -97 ± 4 |  |
| O=C=C(CPO)N1OCCC1S | 123 ± 4 | -123 ± 4 | addition |
| N=C(S)CCOP(O)CC#CO | 236 ± 9 | -252 ± 4 |  |

* * *

C=C(C#N)CC(C)N

| product | barrier (kJ/mol) | reaction energy (kJ/mol) | kind |
|---|---|---|---|
| CC1CC(=C=N)CN1 | 277 ± 2 | 73 ± 2 |  |
| C=CCC(=C)C#N.N | 318 ± 2 | 76 ± 2 | loss of ammonia |
| C.C=C(C#N)CC=N | 367 ± 9 | 78 ± 2 | loss of methane |
| C=C1CC(N)CC1=N | 406 ± 3 | 5 ± 2 |  |
| C=C(C)C#N.CC=N | 420 ± 2 | 77 ± 2 |  |
| N#C[C@H]1CC[C@@H](N)C1 | 426 ± 2 | -54 ± 2 |  |

* * *

OCC1=NCNC(Cl)O1

| product | barrier (kJ/mol) | reaction energy (kJ/mol) | kind |
|---|---|---|---|
| Cl.OCC1=NCN=CO1 | 95 ± 3 | 41 ± 3 | loss of hydrogen chloride |
| O=CNC/N=C(\Cl)CO | 134 ± 3 | -16 ± 3 |  |
| C=NC(=O)CO.N=CCl | 142 ± 3 | 103 ± 3 | retro-[4+2] cycloaddition |
| O=C(CO)NC/N=C/Cl | 213 ± 3 | -15 ± 3 |  |
| O/C=C1/NCNC(Cl)O1 | 327 ± 3 | 65 ± 3 | [1,3] hydrogen shift |

* * *

C=CC/C=C(/C)O

| product | barrier (kJ/mol) | reaction energy (kJ/mol) | kind |
|---|---|---|---|
| CC1=CCC(C)O1 | 207 ± 1 | -53 ± 1 |  |
| C=CCCC(C)=O | 241 ± 1 | -40 ± 1 | [1,3] hydrogen shift |
| CC1=CCCCO1 | 282 ± 1 | -53 ± 1 |  |
| C=C=CCC=C.O | 356 ± 1 | 134 ± 1 | loss of water |